Loss of hydrogen sulfide, calculated barrier and reaction energy (gas phase, no zero-point energy; products apart; closed-shell steps only; from a machine-learned potential)

barrier, reaction energy in kcal/mol
CC1=C2N[C@@H](S)C(=O)[C@]2(O)C1 → CC1=C2N=CC(=O)C2(O)C1.S: 50.8 ± 2.1, 17.4 ± 0.8
O=C(S)NCO → O=C=NCO.S: 54.1 ± 0.4, 19.6 ± 0.4
C=C1NC[C@@H](C)[C@H]1S → C=C1C=C(C)CN1.S: 79.4 ± 0.6, 13.9 ± 0.6
CC(C)(S)/C=C\F → C=C(C)/C=C\F.S: 58.1 ± 2.1, 16.9 ± 0.5
CSC(C)/C=C(\O)S → CSC(C)C=C=O.S: 53.0 ± 0.6, 15.4 ± 0.6
CCC/C(CC)=N/CS → C=N/C(=C/C)CCC.S: 49.1 ± 0.6, 21.1 ± 0.6
N#CC(N)(S)/C=C/Br → N#CC(=N)/C=C/Br.S: 43.6 ± 2.1, 12.0 ± 0.6
CCCCC1(S)CC1 → CCCC=C1CC1.S: 81.9 ± 0.6, 31.8 ± 0.6
CNC(O)(S)CN → CNC(=O)CN.S: 15.8 ± 0.5, -7.5 ± 0.5
C/C=C(\CS)SF → C=CC(=C)SF.S: 52.9 ± 0.5, 20.6 ± 0.5
CCCCC1(S)CC1 → CCCCC1=CC1.S: 83.7 ± 2.1, 45.4 ± 0.6
C/C=C(F)/C(=C\C)C(C)(C)S → C=CC(=C(C)C)/C(F)=C/C.S: 63.8 ± 2.2, 18.0 ± 0.8